Computed reactions, easiest found (gas phase, electronic energies; products apart; closed-shell steps only; from a machine-learned potential)

C=C(ON)C(=C)OCC
- C=C.C=C(ON)C(C)=O: barrier 201 ± 3 kJ/mol   energy change 34 ± 3 kJ/mol  (loss of ethylene)
- C=C=C(C)OCC.N=O: barrier 259 ± 3 kJ/mol   energy change 174 ± 3 kJ/mol
- C=C.C=C(O)C(=C)ON: barrier 292 ± 3 kJ/mol   energy change 79 ± 3 kJ/mol  (loss of ethylene)

---

CCCOOC#CCCON
- CCC=O.NOCCC=C=O: barrier 16 ± 3 kJ/mol   energy change -348 ± 3 kJ/mol

---

C#C[C@](C)(O)[C@@H](O)CC
- C=C=C(C)O.CCC=O: barrier 193 ± 2 kJ/mol   energy change 58 ± 2 kJ/mol
- C#C/C(C)=C(/O)CC.O: barrier 314 ± 2 kJ/mol   energy change 28 ± 2 kJ/mol  (loss of water)
- C=C1O[C@@H](CC)[C@@]1(C)O: barrier 324 ± 2 kJ/mol   energy change -44 ± 2 kJ/mol
- C#C.CCC(O)C(C)=O: barrier 335 ± 2 kJ/mol   energy change 50 ± 2 kJ/mol  (loss of acetylene)
- CC[C@@H]1OC=C[C@]1(C)O: barrier 338 ± 2 kJ/mol   energy change -110 ± 2 kJ/mol
- C.C#CC(=O)C(O)CC: barrier 388 ± 2 kJ/mol   energy change 45 ± 2 kJ/mol  (loss of methane)